[1,5] shift of a group: 12 computed examples (electronic energies, gas phase; closed-shell steps only; machine-learned potential)

barrier, reaction energy in kcal/mol
C#CCc1ccc[nH]1>>C#CC1C=CC(=C)N1  90 ± 1  21 ± 1
O=C=NO[C@@H]1[C@@H]2S[C@H]12>>[O-]C1=NO[C@H]2C=[S+][C@@H]12  24 ± 2  -3 ± 2
CC(C)(C)C1C=C[NH+]=C1CCO>>CC(C)(C)C1(CCO)C=CC=[NH+]1  28 ± 1  4 ± 1
FC1=C(N=S)CCS1>>FC(=S)C1=NSCC1  58 ± 2  -24 ± 2
[S-]CC(Cl)C1CC1>>[CH2-][C@H]1CSC[C@@H]1Cl  41 ± 1  30 ± 1
ClCc1ccc(C2CC2)[nH]1>>ClCC12C=CC(=CCC1)N2  78 ± 1  42 ± 1
CCC#C/N=C\CS>>C=CN=C=C(S)CC  44 ± 1  -7 ± 1
CS(=O)(=O)c1ccc(F)[nH]1>>CC1(F)C=CC(=S(=O)=O)N1  86 ± 1  25 ± 1
COC(=O)C(Cl)C[S-]>>CSCC(Cl)C(=O)[O-]  60 ± 1  -16 ± 1
CC(=O)c1ccc[nH]1>>CC1C=CC(=C=O)N1  101 ± 2  45 ± 1
C=CC1=CC1(O)O>>OC/C=C1C=C/1O  72 ± 1  10 ± 1
c1c[nH]c(C2CO2)c1>>C1=CC2NC1=CCO2  71 ± 1  49 ± 1